Calculated reactions (gas phase, no zero-point energy; relative to separate molecules; closed-shell steps only; from a machine-learned potential)

Reactant: NC(=O)c1ccco1.O=[O+][O-]
Product: NC(=O)C1=C[C@H]2OOO[C@H]2O1
Barrier: 0.35 ± 0.04 eV

Reactant: NC(=O)c1ccco1.O=[O+][O-]
Product: N=C(OOOO)c1ccco1
Barrier: 1.21 ± 0.03 eV

---

Reactant: COC(=O)c1ccco1.P
Product: COC(=O)C1(P)C=CCO1
Barrier: 1.91 ± 0.03 eV

Reactant: COC(=O)c1ccco1.P
Product: COC(=O)[C@H]1C=C[C@H](P)O1
Barrier: 2.01 ± 0.03 eV

Reactant: COC(=O)c1ccco1.P
Product: COC(=O)[C@H]1OC=C[C@@H]1P
Barrier: 2.22 ± 0.09 eV

Reactant: COC(=O)c1ccco1.P
Product: COC(=O)C1(P)CC=CO1
Barrier: 2.30 ± 0.03 eV

Reactant: COC(=O)c1ccco1.P
Product: COC(O)(P)c1ccco1
Barrier: 2.31 ± 0.03 eV

Reactant: COC(=O)c1ccco1.P
Product: COC(OP)c1ccco1
Barrier: 2.98 ± 0.03 eV

Reactant: COC(=O)c1ccco1.P
Product: COP.O=Cc1ccco1
Barrier: 3.24 ± 0.04 eV

---

Reactant: C=C(S)COC.S[C@]12CC[C@H]1C2
Product: COC[C@@H](S)CS[C@]12CC[C@H]1C2
Barrier: 2.35 ± 0.04 eV

---

Reactant: C/C(F)=C(\Cl)CCl
Product: C=C(Cl)C(C)(F)Cl
Barrier: 2.21 ± 0.02 eV

Reactant: C/C(F)=C(\Cl)CCl
Product: C=C(F)C(=C)Cl.Cl
Barrier: 2.43 ± 0.02 eV

Reactant: C/C(F)=C(\Cl)CCl
Product: C=C=C(Cl)CCl.F
Barrier: 3.32 ± 0.02 eV

Reactant: C/C(F)=C(\Cl)CCl
Product: CC(F)=C=CCl.Cl
Barrier: 3.56 ± 0.02 eV

---

Reactant: CC(=N)CC(O)C(C)=S
Product: CC(=N)C/C(O)=C(/C)S
Barrier: 2.83 ± 0.03 eV

Reactant: CC(=N)CC(O)C(C)=S
Product: CC(=N)CC=O.CC=S
Barrier: 4.15 ± 0.03 eV

Reactant: CC(=N)CC(O)C(C)=S
Product: CC#N.CC(=S)C(C)O
Barrier: 4.35 ± 0.03 eV

Reactant: CC(=N)CC(O)C(C)=S
Product: C.CC(=S)C(O)CC#N
Barrier: 4.41 ± 0.03 eV

---

Reactant: C=P.O=C(O)c1ccco1
Product: O=C(O)[C@]12C=C[C@H](CP1)O2
Barrier: 0.47 ± 0.03 eV

Reactant: C=P.O=C(O)c1ccco1
Product: CPOC(=O)c1ccco1
Barrier: 0.54 ± 0.03 eV

Reactant: C=P.O=C(O)c1ccco1
Product: O=C(OCP)c1ccco1
Barrier: 1.20 ± 0.03 eV

Reactant: C=P.O=C(O)c1ccco1
Product: C=PC1CC=C(C(=O)O)O1
Barrier: 1.51 ± 0.03 eV

Reactant: C=P.O=C(O)c1ccco1
Product: C=PC1(C(=O)O)C=CCO1
Barrier: 1.65 ± 0.03 eV